Calculated reactions (electronic energies, gas phase; closed-shell steps only; ±2 kcal/mol)

C1CC1[C@@H]1CC[C@@H]1C1CC1
  C=CC1CC1.C=CC1CC1   Ea = 61.7 kcal/mol  (retro-[2+2] cycloaddition)
  C=CC[C@H]1CC[C@H]1C1CC1   Ea = 70.0 kcal/mol
  C=C(C1CC1)C(C)C1CC1   Ea = 80.4 kcal/mol

* * *

C=C[C@H]1CC[C@H]1OC(F)(F)F
  C=CC(CCC=O)C(F)(F)F   Ea = 88.9 kcal/mol